Isomers by computed energy, kcal/mol (gas phase, no zero-point energy; best shapes found; ±0.5 kcal/mol)

| isomer | energy |
|---|---|
| C#C[C@H]1CC(=C)[C@H](C)S1 | 0.0 |
| C#CC(=S)C/C(C)=C/C | 11.9 |
| C#CC(S)CC(=C)C=C | 16.9 |

| isomer | energy |
|---|---|
| N=CCNC(N)=O | 0.0 |
| N=CCNC(=N)O | 13.2 |
| O=C1NCCNN1 | 14.7 |
| OC1=NNCCN1 | 26.6 |
| OC1=NCCNN1 | 29.4 |
| NNCCN=C=O | 33.0 |
| C=NC(=O)NNC | 34.8 |
| NCCNN=C=O | 39.8 |
| OC12NCCN1N2 | 47.6 |
| O=C1N[CH-]C[NH2+]N1 | 90.3 |
| O=C1NC[CH-]N[NH2+]1 | 93.1 |